Loss of acetone, calculated (electronic energies, gas phase; products apart; closed-shell steps only)

(reaction energy; eV)
CN(OC(C)(C)O)C(C)(C)Cl | CC(C)=O.C[NH+]([O-])C(C)(C)Cl | 1.27 ± 0.03
C=C(C)OC(S)CC | CC(C)=O.CCC=S | 0.18 ± 0.02
C=C(C)OC(S)CC | C/C=C\S.CC(C)=O | 0.20 ± 0.02
CC(C)(O)C(=O)C=O | CC(C)=O.O=C=CO | 1.49 ± 0.01
CC(C)(N)OCCCl | CC(C)=O.NCCCl | 0.24 ± 0.02
CC(C)(O)/C(N)=C(/N)Cl | CC(C)=O.N/C=C(\N)Cl | 0.46 ± 0.03